Calculated relative energies of isomers, kcal/mol (electronic energies, gas phase; best shapes found; from a machine-learned potential)

CC(=O)[C@H](N=N)[C@H](C)N < CCNO/C(C)=C\N=N < CCNOC1(C)C=NN1
0.0, 50.2 ± 0.6, 58.6 ± 0.6

CCN(N)CC(=O)C(C)=N < CCN(N)/C=C(/O)C(C)=N < CCN(N)CC1(O)N=C1C
0.0, 4.9 ± 0.7, 25.5 ± 0.7

CN(C)CC1OCCO1 < CC(OCC=O)N(C)C < CN(C)C1COCCO1 < C=C(OCCO)N(C)C < C=COCC(O)N(C)C < C/N=C/COCCOC < C[NH+](C)C1[CH-]OCCO1
0.0, 0.6 ± 0.6, 1.9 ± 0.6, 5.3 ± 0.6, 5.9 ± 0.6, 15.2 ± 0.6, 69.6 ± 0.6

CC(=N)C(=O)C#N < CC(=O)C#CN=N < C=C(O)C#CN=N < NN=C=C1CC1=O
0.0, 59.1 ± 0.5, 68.0 ± 0.5, 74.3 ± 0.5

C[C@H]1NC(=O)C(=C=O)C[C@H]1O < C[C@H]1N=C(O)C(=C=O)C[C@H]1O < CCNC(=O)C(=C=O)CC=O < C[C@H]1NC(O)=C2C[C@H]1OC2=O < C[C@@H]1[C@H](O)C[C@@]23C(=O)O[C@@H]2N13 < C[C@H]1NC(=O)[C@H]2C[C@H]1OC2=O
0.0, 10.9 ± 0.8, 12.4 ± 0.8, 22.9 ± 0.8, 46.0 ± 0.8, 76.4 ± 0.8

CC1(Cl)OCCCC1=O < C[C@]1(Cl)OCC[C@@H]1C=O < C[C@]1(Cl)OCC=C[C@H]1O < C[C@]1(Cl)OCC[C@H]2O[C@H]21 < C=C[C@H]1O[C@H]1[C@](C)(O)Cl < C=C(Cl)[C@@H]1O[C@@H]1CCO < CC1(Cl)[CH-][O+]=CCCO1
0.0, 5.9 ± 0.6, 11.5 ± 0.6, 23.9 ± 0.6, 36.8 ± 0.6, 41.0 ± 0.6, 68.5 ± 0.6

C#CC1(C)CCC(=O)C1 < C=C=CC/C(C)=C/C=O < C=C1CCC2(C)OC=C12 < C=C1CCC(C)=C=CO1 < C=C=CCC(C)=C=CO < C=[C-]/[O+]=C\C1=C(C)CC1
0.0, 19.2 ± 0.4, 23.5 ± 0.4, 30.5 ± 0.4, 43.2 ± 0.4, 85.1 ± 2.0

C=C(C)/C(C)=C/Br < CC1=C(C)C(Br)C1 < CC1=CC1(C)CBr
0.0, 3.1 ± 0.5, 29.8 ± 0.5

C[C@@H]1CC[C@@H]2CC[C@H](O)[C@H]21 < CC[C@H]1CC[C@@H](C)[C@H]1C=O < CC[C@H]1CC[C@@H](C)/C1=C\O < C/C=C(/C=O)C(CC)CC < C=CC(CC)/C(=C\C)CO
0.0, 0.2 ± 0.4, 5.4 ± 0.4, 8.8 ± 0.4, 28.0 ± 0.4

CC(O)C1=CCCO1 < C[C@H]1O[C@]12CCCO2 ≈ C[C@H]1O[C@@]12CCCO2 < CC(O)C1=C[CH-]C[OH+]1
0.0, 7.6 ± 0.3, 7.6 ± 0.3, 70.8 ± 0.3